Computed reactant, transition state and product (gas phase, electronic energies; from a machine-learned potential, ±0.02 eV)

CC(=O)OCC(C)CO → C=C(C)CO.CC(=O)O (loss of acetic acid)

21
reactant, positions in Å
C -0.888 -0.527 -0.179
C 0.514 -0.902 0.298
C 1.213 -1.769 -0.738
O 1.308 -1.149 -2.006
O -1.250 0.809 0.225
C -0.675 1.784 -0.491
C -1.140 3.139 -0.056
O 0.109 1.580 -1.390
C 0.484 -1.583 1.657
H -1.641 -1.163 0.279
H -0.964 -0.595 -1.261
H 1.089 0.024 0.381
H 0.665 -2.707 -0.869
H 2.210 -2.024 -0.368
H 1.148 -0.205 -1.901
H -0.423 3.886 -0.378
H -1.282 3.170 1.020
H -2.100 3.341 -0.530
H -0.067 -2.524 1.602
H 1.491 -1.804 2.012
H -0.005 -0.951 2.398

21
transition state, 2.31 eV above the reactant
C -1.195 -0.903 -0.214
C 0.143 -1.171 0.083
C 0.993 -1.778 -1.029
O 0.708 -1.209 -2.291
O -1.508 1.091 -0.400
C -0.485 1.787 -0.179
C -0.656 3.180 0.359
O 0.699 1.346 -0.352
C 0.539 -1.541 1.497
H -1.942 -0.863 0.565
H -1.554 -1.010 -1.225
H 0.477 0.043 -0.091
H 0.803 -2.848 -1.129
H 2.049 -1.655 -0.769
H 0.888 -0.266 -2.230
H 0.206 3.788 0.103
H -0.732 3.122 1.444
H -1.571 3.620 -0.026
H 0.441 -2.613 1.672
H 1.576 -1.267 1.693
H -0.084 -1.024 2.224

21
product, 0.38 eV relative to the reactant
C -1.262 -1.473 0.106
C -0.019 -1.784 0.484
C 1.170 -1.643 -0.432
O 0.895 -1.049 -1.679
O -2.025 2.216 -0.595
C -0.836 2.372 -0.553
C -0.100 3.621 -0.930
O 0.012 1.408 -0.123
C 0.308 -2.323 1.844
H -2.094 -1.595 0.785
H -1.472 -1.124 -0.896
H -0.523 0.655 0.184
H 1.574 -2.635 -0.634
H 1.950 -1.089 0.105
H 0.754 -0.108 -1.523
H 0.772 3.385 -1.535
H 0.250 4.102 -0.018
H -0.767 4.289 -1.460
H 0.762 -3.312 1.763
H 1.031 -1.681 2.351
H -0.582 -2.406 2.463

Bond lengths, start to saddle to product (Å; atoms in order): C1-O5 1.44, 2.03, 3.83; C2-H12 1.09, 1.27, 2.51; O8-H12 2.55, 1.35, 0.97


C[C@@H]1O[C@H](N)N2SC[C@H]1[C@@H]2C → C[C@H](O)[C@H]1CSN(C=N)[C@H]1C

25
reactant, positions in Å
C 0.887 0.832 2.283
C 0.311 0.032 1.138
O 1.380 -0.231 0.231
C 0.983 -0.940 -0.950
N 2.091 -1.038 -1.834
N -0.153 -0.315 -1.627
S 0.163 1.332 -2.017
C -0.331 1.964 -0.361
C -0.829 0.722 0.389
C -1.319 -0.226 -0.723
C -1.879 -1.571 -0.294
H 1.321 1.765 1.932
H 1.671 0.259 2.774
H 0.110 1.059 3.013
H -0.063 -0.917 1.538
H 0.665 -1.943 -0.663
H 2.366 -0.103 -2.113
H 2.871 -1.449 -1.340
H -1.125 2.695 -0.495
H 0.518 2.434 0.126
H -1.630 0.976 1.086
H -2.092 0.284 -1.298
H -1.197 -2.165 0.307
H -2.781 -1.408 0.295
H -2.145 -2.151 -1.176

25
transition state, 2.10 eV above the reactant
C 0.745 1.195 2.346
C 0.498 0.233 1.176
O 1.607 0.055 0.407
C 0.663 -1.359 -1.661
N 1.950 -1.156 -1.849
N -0.206 -0.368 -1.655
S 0.248 1.234 -2.109
C -0.247 1.935 -0.509
C -0.717 0.750 0.347
C -1.285 -0.286 -0.648
C -1.669 -1.628 -0.063
H 1.033 2.184 1.983
H 1.581 0.808 2.927
H -0.126 1.295 2.999
H 0.151 -0.710 1.655
H 0.264 -2.355 -1.517
H 2.190 -0.363 -1.200
H 2.531 -1.972 -1.773
H -1.028 2.669 -0.692
H 0.631 2.395 -0.064
H -1.532 1.065 1.006
H -2.144 0.147 -1.165
H -0.840 -2.095 0.464
H -2.472 -1.472 0.655
H -2.038 -2.302 -0.837

25
product, 0.44 eV relative to the reactant
C 0.667 0.935 2.437
C 0.628 0.278 1.071
O 1.889 0.546 0.485
C 0.661 -1.453 -1.649
N 1.884 -1.342 -1.997
N -0.250 -0.423 -1.746
S 0.289 1.134 -2.262
C -0.145 1.949 -0.678
C -0.576 0.816 0.253
C -1.238 -0.214 -0.681
C -1.755 -1.482 -0.030
H 0.748 2.017 2.326
H 1.535 0.584 2.992
H -0.235 0.708 3.004
H 0.514 -0.803 1.207
H 0.205 -2.375 -1.295
H 1.996 0.060 -0.345
H 2.348 -2.241 -1.914
H -0.961 2.645 -0.864
H 0.726 2.476 -0.300
H -1.330 1.187 0.952
H -2.086 0.285 -1.159
H -1.003 -2.007 0.553
H -2.569 -1.215 0.643
H -2.149 -2.164 -0.781

Changing bonds at start, saddle and product (Å; atoms numbered as listed): O3-C4 1.43, 2.68, 3.17; N5-H17 1.01, 1.05, 2.17; O3-H17 2.55, 1.76, 0.97


CC/C(=C/O)CBr → Br.C=C(C=O)CC (loss of hydrogen bromide)

16
reactant, positions in Å
C 1.104 -0.393 -1.651
C -0.341 -0.437 -1.159
C -0.470 -0.065 0.290
C -0.816 -0.970 1.215
O -0.864 -0.757 2.554
C -0.180 1.336 0.686
Br 1.522 1.515 1.688
H 1.158 -0.608 -2.718
H 1.711 -1.123 -1.119
H 1.549 0.588 -1.485
H -0.750 -1.438 -1.304
H -0.950 0.240 -1.764
H -1.092 -1.982 0.956
H -0.329 0.014 2.775
H -0.921 1.746 1.366
H -0.063 1.993 -0.168

16
transition state, 0.89 eV above the reactant
C 1.074 -0.517 -1.589
C -0.414 -0.427 -1.256
C -0.637 0.050 0.155
C -0.758 -0.899 1.195
O -0.467 -0.650 2.404
C -0.587 1.362 0.522
Br 1.608 1.423 2.308
H 1.221 -0.853 -2.614
H 1.582 -1.212 -0.921
H 1.552 0.453 -1.470
H -0.882 -1.406 -1.378
H -0.911 0.247 -1.951
H -1.058 -1.924 0.985
H 0.232 0.187 2.481
H -0.915 1.687 1.495
H -0.374 2.135 -0.204

16
product, 0.34 eV relative to the reactant
C 0.913 -0.846 -1.630
C -0.513 -0.394 -1.317
C -0.632 0.126 0.085
C -0.513 -0.873 1.173
O -0.253 -0.617 2.332
C -0.851 1.406 0.402
Br 1.940 1.823 2.976
H 0.991 -1.228 -2.645
H 1.234 -1.635 -0.950
H 1.606 -0.013 -1.519
H -1.201 -1.233 -1.451
H -0.823 0.383 -2.015
H -0.684 -1.922 0.875
H 0.948 0.810 2.778
H -0.927 1.716 1.435
H -0.967 2.159 -0.365

Changing bonds at start, saddle and product (Å; atoms numbered as listed): O5-H14 0.96, 1.09, 1.92; C6-Br7 1.98, 2.83, 3.82; Br7-H14 2.62, 1.86, 1.43